Computed reactions, easiest found (gas phase, electronic energies; reactants and products apart; ±0.8 kcal/mol)

Reactions of C#CCC(=O)OC(C)=O.[SiH4]
1. C#CCC(O[SiH3])OC(C)=O; Ea = 41.5 kcal/mol; ΔE -39.0 kcal/mol
2. C#CCC=O.CC(=O)O[SiH3]; Ea = 42.1 kcal/mol; ΔE -24.9 kcal/mol

Reactions of CC(=O)OC(=O)CCCO.[SiH4]
1. CC(=O)O[SiH3].O=CCCCO; Ea = 32.9 kcal/mol; ΔE -24.6 kcal/mol
2. CC(O[SiH3])OC(=O)CCCO; Ea = 43.6 kcal/mol; ΔE -34.9 kcal/mol

Reactions of CC(=O)OC(=O)CC1CO1.[SiH4]
1. CC(=O)O[SiH3].O=CCC1CO1; Ea = 40.5 kcal/mol; ΔE -24.7 kcal/mol
2. C[C@H](O[SiH3])OC(=O)C[C@H]1CO1; Ea = 40.7 kcal/mol; ΔE -36.6 kcal/mol
3. CC(=O)OC(=O)CC(C)O[SiH3]; Ea = 53.8 kcal/mol; ΔE -67.2 kcal/mol
4. CC(=O)OC(=O)CCCO[SiH3]; Ea = 54.7 kcal/mol; ΔE -64.6 kcal/mol